Calculated start, saddle point and product (electronic energies, gas phase; ±0.7 kcal/mol)

CC(C)C(C#CN)C#CF → CC(C)C1C(=C=N)/C1=C/F

20
reactant, positions in Å
C 0.574 -0.998 1.621
C 0.976 -0.278 0.342
C 2.289 0.467 0.539
C -0.140 0.697 -0.104
C -1.423 0.005 -0.282
C -2.463 -0.580 -0.447
N -3.669 -1.202 -0.560
C 0.228 1.411 -1.338
C 0.530 1.980 -2.347
F 0.845 2.593 -3.428
H 0.429 -0.280 2.431
H 1.358 -1.690 1.925
H -0.350 -1.557 1.494
H 1.096 -1.011 -0.460
H 2.604 0.975 -0.369
H 3.075 -0.226 0.836
H 2.186 1.214 1.330
H -0.249 1.441 0.692
H -3.596 -2.202 -0.653
H -4.243 -0.818 -1.294

20
transition state, 42.5 kcal/mol above the reactant
C 0.816 -0.907 2.053
C 0.933 -0.338 0.647
C 2.212 0.468 0.473
C -0.280 0.545 0.351
C -1.585 -0.140 0.251
C -2.387 -0.620 -0.561
N -3.020 -0.545 -1.703
C -0.443 0.946 -1.048
C -0.967 0.996 -2.205
F -0.654 1.565 -3.354
H 0.803 -0.104 2.791
H 1.665 -1.552 2.275
H -0.096 -1.490 2.166
H 0.918 -1.156 -0.076
H 2.295 0.868 -0.538
H 3.085 -0.153 0.665
H 2.236 1.304 1.173
H -0.299 1.397 1.033
H -2.985 -1.403 -2.246
H -2.182 0.261 -2.220

20
product, -19.3 kcal/mol relative to the reactant
C 0.715 -1.014 1.761
C 0.870 -0.311 0.420
C 2.154 0.507 0.361
C -0.323 0.584 0.162
C -1.580 0.014 -0.441
C -2.581 -0.798 -0.313
N -3.612 -1.443 -0.131
C -0.761 0.868 -1.221
C -0.536 1.453 -2.382
F 0.546 2.234 -2.561
H 0.702 -0.285 2.574
H 1.542 -1.700 1.940
H -0.216 -1.581 1.803
H 0.887 -1.060 -0.376
H 2.259 1.004 -0.603
H 3.025 -0.128 0.520
H 2.153 1.273 1.138
H -0.472 1.378 0.889
H -3.551 -2.433 -0.349
H -1.158 1.379 -3.260

Bond lengths, start to saddle to product (Å; atoms in order): N7–H20 1.01, 1.27, 4.88; C5–C8 2.41, 2.04, 1.42; C9–H20 5.63, 1.42, 1.08